Hydrogen transfer between molecules: 6 computed examples (gas phase, electronic energies; relative to separate molecules; products in contact)

(reaction energy, barrier; kcal/mol)
Br.C=CS(C)=O>>C=C[S+](C)O.[Br-]  -3.1 ± 0.4  -2.6 ± 0.4
C=CCN.O=[O+][O-]>>C=CC=[NH2+].[O-]OO  -8.5 ± 2.1  11.7 ± 2.1
NC1=CCSN1.O=CCC(F)=S>>NC1=[NH+]SCC1.O=C/C=C(\F)[S-]  -15.4 ± 0.8  18.4 ± 0.8
C=CB(O)O.C=CN(C)C>>C=CB([O-])O.CC=[N+](C)C  +23.1 ± 0.7  24.9 ± 0.7
CC(=S)SN=O.SCO/C=N/S>>CC(=S)/[S+]=N/O.[S-]/N=C/OCS  +24.8 ± 2.2  26.7 ± 2.2
C=CS.CS>>C=C[S-].C[SH2+]  +45.6 ± 0.4  46.2 ± 0.4